Lowest calculated barriers found (electronic energies, gas phase; products apart; machine-learned potential)

Reactant: C=C(/C=C/N)PC
Product: CPC1=CC(N)C1
Barrier: 152 ± 2 kJ/mol
Reaction energy: +54 ± 2 kJ/mol

Reactant: C=C(/C=C/N)PC
Product: CP1CC1/C=C/N
Barrier: 246 ± 9 kJ/mol
Reaction energy: +1 ± 2 kJ/mol

Reactant: C=C(/C=C/N)PC
Product: C/P=C(C)/C=C/N
Barrier: 263 ± 2 kJ/mol
Reaction energy: -15 ± 2 kJ/mol

Reactant: C=C(/C=C/N)PC
Product: C=C(CC=N)PC
Barrier: 278 ± 2 kJ/mol
Reaction energy: +19 ± 2 kJ/mol

Reactant: C=C(/C=C/N)PC
Product: CC1(/C=C/N)CP1
Barrier: 285 ± 9 kJ/mol
Reaction energy: +11 ± 2 kJ/mol

Reactant: C=C(/C=C/N)PC
Product: CP/C(C)=C/C=N
Barrier: 298 ± 2 kJ/mol
Reaction energy: -3 ± 2 kJ/mol

Reactant: C=CCC(C)(C=C)N=C
Product: C=CCC/N=C(\C)C=C
Barrier: 123 ± 3 kJ/mol
Reaction energy: -27 ± 3 kJ/mol

Reactant: C=CCC(C)(C=C)N=C
Product: C=CCC/C=C(/C)N=C
Barrier: 174 ± 3 kJ/mol
Reaction energy: -20 ± 3 kJ/mol

Reactant: C=CCC(C)(C=C)N=C
Product: C=C/C(C)=N/C.C=C=C
Barrier: 269 ± 3 kJ/mol
Reaction energy: +121 ± 3 kJ/mol

Reactant: C=CCC(C)(C=C)N=C
Product: C=C=C(C)N=C.C=CC
Barrier: 282 ± 3 kJ/mol
Reaction energy: +134 ± 3 kJ/mol

Reactant: C=C(C)C(C=O)N(C)O
Product: C=C(C)/C=N/C.O=CO
Barrier: 203 ± 3 kJ/mol
Reaction energy: -155 ± 3 kJ/mol

Reactant: C=C(C)C(C=O)N(C)O
Product: CC(C)=CC=O.CN=O
Barrier: 209 ± 3 kJ/mol
Reaction energy: +76 ± 3 kJ/mol

Reactant: C=C(C)C(C=O)N(C)O
Product: C=C(C)[C@H]1[C@@H](O)ON1C
Barrier: 213 ± 3 kJ/mol
Reaction energy: +30 ± 3 kJ/mol

Reactant: C=C(C)C(C=O)N(C)O
Product: C=C(C)/C(=C/O)N(C)O
Barrier: 239 ± 3 kJ/mol
Reaction energy: +11 ± 3 kJ/mol

Reactant: C=C(C)C(C=O)N(C)O
Product: C#CC.CN(O)/C=C/O
Barrier: 303 ± 3 kJ/mol
Reaction energy: +199 ± 3 kJ/mol